Calculated start, saddle point and product (electronic energies, gas phase; ±0.7 kcal/mol)

CCC#CC(Cl)N1CC1 → CC=C=C=CN1CC1.Cl (loss of hydrogen chloride)

Start (Å)
C -1.7 -1.4 -2.4
C -2.0 -1.8 -1.0
C -1.2 -1.2 0.0
C -0.4 -0.6 0.8
C 0.5 0.1 1.7
Cl 2.0 -0.9 1.9
N 0.7 1.5 1.2
C 1.9 2.2 1.6
C 1.7 1.7 0.2
H -0.7 -1.6 -2.7
H -1.9 -0.3 -2.5
H -2.4 -1.9 -3.1
H -3.1 -1.6 -0.7
H -1.9 -2.9 -0.9
H 0.0 0.2 2.7
H 2.7 1.6 2.2
H 1.8 3.2 1.8
H 1.4 2.4 -0.6
H 2.3 0.8 -0.1

Saddle point (Å), 47.4 kcal/mol above the start
C -1.7 -1.8 -2.2
C -2.0 -1.5 -0.7
C -1.6 -0.2 -0.2
C -1.0 0.6 0.4
C -0.0 0.8 1.4
Cl 0.3 -2.5 0.9
N 1.2 1.1 1.1
C 2.3 1.9 1.6
C 2.0 1.8 0.1
H -0.7 -1.5 -2.5
H -2.4 -1.3 -2.9
H -1.8 -2.9 -2.3
H -2.9 -1.8 -0.3
H -1.1 -2.0 -0.0
H -0.3 0.7 2.4
H 3.2 1.3 2.0
H 2.1 2.8 2.2
H 1.5 2.7 -0.3
H 2.6 1.2 -0.5

Product (Å), 18.9 kcal/mol from the start
C -2.0 -1.0 -2.3
C -2.4 -0.6 -1.0
C -1.6 -0.3 0.0
C -0.8 0.1 0.9
C 0.1 0.4 1.9
Cl 1.1 -2.6 -0.7
N 1.5 0.4 1.7
C 2.2 1.7 1.6
C 2.0 0.8 0.4
H -0.9 -1.0 -2.4
H -2.4 -0.3 -3.1
H -2.4 -2.0 -2.6
H -3.5 -0.7 -0.7
H 0.4 -1.8 -0.0
H -0.3 0.6 2.9
H 3.1 1.7 2.1
H 1.5 2.5 1.7
H 1.3 1.1 -0.3
H 2.9 0.2 0.1

Changing bonds at start, saddle and product (Å; atoms numbered as listed): C2–H14 1.09, 1.26, 3.21; C5–Cl6 1.85, 3.42, 4.09; Cl6–H14 5.15, 1.77, 1.28